Calculated relative energies of isomers, kcal/mol (gas phase, electronic energies; best shapes found; machine-learned potential, ±0.5 kcal/mol)

isomer,energy
CNCC(C)=O,0
CNCCC=O,5
CN/C=C/CO,12
CNCC1CO1,28
C[NH+]1CC([O-])C1,59